Loss of methane, calculated reaction energy (electronic energies, gas phase; products apart; closed-shell steps only; ±0.6 kcal/mol)

reaction energy in kcal/mol
CC/N=C(\CCl)OC>>C.C=N/C(=C\Cl)OC  30.8
COC/N=C(/C[Si](C)(C)C)OC>>C.CO/C=N\C(=O)C[Si](C)(C)C  -12.2
CC#CC/C(=N/C)OC>>C.C=NC(=O)CC#CC  0.3
CO/C(CO)=N\CCN>>C.NC/C=N\C(=O)CO  -2.5
C/N=C(/CCCO)OC>>C.C=NC(=O)CCCO  -1.8
CO/C(CBr)=N\Cc1ccc(F)cc1>>C.O=C(CBr)/N=C/c1ccc(F)cc1  -7.1